Computed reactions, easiest found (gas phase, no zero-point energy; reactants and products apart; from a machine-learned potential)

# CC(=O)/C=C\S(C)=O.O
  CC(=O)C(O)[CH-][S+](C)O   Ea = 32.2 ± 0.7 kcal/mol, ΔE 13.3 ± 0.6 kcal/mol
  CC(=O)C(O)CS(C)=O   Ea = 60.2 ± 0.6 kcal/mol, ΔE -16.1 ± 0.6 kcal/mol

* * *

# C=CC(=O)CC(C)=O.O
  CC(=O)C/C(O)=C/CO   Ea = 27.7 ± 0.4 kcal/mol, ΔE -3.4 ± 0.4 kcal/mol
  C=CC(O)(O)CC(C)=O   Ea = 35.1 ± 0.4 kcal/mol, ΔE -9.0 ± 0.4 kcal/mol
  CC(=O)CC(=O)C(C)O   Ea = 57.3 ± 0.4 kcal/mol, ΔE -15.1 ± 0.4 kcal/mol
  C.C=CC(=O)CC(=O)O   Ea = 74.4 ± 0.4 kcal/mol, ΔE -9.7 ± 0.4 kcal/mol

* * *

# C=CC(=O)COC.O
  COC/C(O)=C/CO   Ea = 27.4 ± 0.3 kcal/mol, ΔE -4.0 ± 0.3 kcal/mol
  C=CC(O)(O)COC   Ea = 35.9 ± 0.3 kcal/mol, ΔE -9.4 ± 0.3 kcal/mol
  COCC(=O)C(C)O   Ea = 59.1 ± 0.3 kcal/mol, ΔE -16.1 ± 0.3 kcal/mol